Isomers by computed energy, kcal/mol (electronic energies, gas phase; best shapes found; ±0.6 kcal/mol)

| isomer | energy |
|---|---|
| O=C(O)/C=C(\CF)C1CC1 | 0 |
| OC(O)=C/C(=C/F)C1CC1 | 22 |
| OC(O)=C[C@@]1(CF)[C@H]2C[C@H]21 | 40 |
| O[C@H]1O[C@@H]1/C(=C/F)C1CC1 | 42 |
| OC(O)=C=C(CF)C1CC1 | 44 |
| OC(O)=C[C@]1(CF)[C@H]2C[C@H]21 | 44 |

| isomer | energy |
|---|---|
| N[C@H]1COC(=O)[C@@]1(F)C#CF | 0 |
| N=CCOC(=O)C(F)C#CF | 16 |
| NC1CO/C(=C(\F)C#CF)O1 | 24 |

| isomer | energy |
|---|---|
| CC/C=C(/C=N)C=O | 0 |
| N/C=C(/C=O)C1CC1 | 2 |
| C=C/C=C(/C=O)CN | 3 |
| N=C/C(=C\O)C1CC1 | 6 |
| N[C]C(C=O)C1CC1 | 45 |

| isomer | energy |
|---|---|
| C/C(N)=C/C=S | 0 |
| CC(=N)/C=C/S | 11 |
| C=C(N)/C=C/S | 15 |
| C=C(N)CC=S | 18 |
| NC1=CC(S)C1 | 23 |
| C=C([NH3+])/C=C/[S-] | 53 |